Easiest reactions found, calculated (electronic energies, gas phase; products apart; closed-shell steps only; machine-learned potential)

Reactions of B/N=C(\Cl)CC

| product | barrier (kcal/mol) | reaction energy (kcal/mol) | kind |
|---|---|---|---|
| CCC#[N+][BH2-]Cl | 16.7 ± 0.4 | -9.6 ± 0.4 | [1,3] shift of a group |
| BN/C(Cl)=C\C | 76.6 ± 0.4 | 0.8 ± 0.4 | [1,3] hydrogen shift |

* * *

Reactions of C=C(C)O/C(=N\[SiH3])NN

| product | barrier (kcal/mol) | reaction energy (kcal/mol) | kind |
|---|---|---|---|
| CC(C)=O.NN=C=N[SiH3] | 47.2 ± 0.6 | 11.4 ± 0.6 | loss of acetone |
| C=C(C)O/C(=N\N)N[SiH3] | 50.5 ± 0.6 | 0.9 ± 0.6 | [1,3] hydrogen shift |
| C=C(C)O.NN=C=N[SiH3] | 53.6 ± 0.6 | 22.4 ± 0.6 |  |
| CC(=O)C/C(=N\[SiH3])NN | 59.3 ± 0.6 | -12.4 ± 0.6 | [1,3] shift of a group |

* * *

Reactions of C=C=NC(C)(C)NC(=O)N=C

| product | barrier (kcal/mol) | reaction energy (kcal/mol) | kind |
|---|---|---|---|
| C=NC(=N)OC(=C)N=C(C)C | 35.3 ± 0.8 | 12.3 ± 0.8 | [3,3] sigmatropic shift |
| C=C=NC(C)(C)/N=C(\[O-])[NH+]=C | 44.2 ± 0.8 | 26.6 ± 0.8 | [1,3] hydrogen shift |
| C=C=[NH+]C(C)(C)/N=C(\[O-])N=C | 55.8 ± 0.8 | 52.4 ± 0.8 | [1,3] hydrogen shift |
| C.C=C=N/C(C)=N/C(=O)N=C | 104.6 ± 0.8 | 26.1 ± 0.8 | loss of methane |

* * *

Reactions of C/C(CO)=N\C(C)(C)CP

| product | barrier (kcal/mol) | reaction energy (kcal/mol) | kind |
|---|---|---|---|
| C/C(=C\O)NC(C)(C)CP | 65.0 ± 0.7 | 6.0 ± 0.7 | [1,3] hydrogen shift |

* * *

Reactions of C=NCC[C@](C)(CF)[C@H](N)O

| product | barrier (kcal/mol) | reaction energy (kcal/mol) | kind |
|---|---|---|---|
| C=NCCC(C)(C=O)CF.N | 44.7 ± 0.8 | 13.0 ± 0.8 | loss of ammonia |
| C=NCCC(C)(C=N)CF.O | 58.3 ± 0.8 | 16.5 ± 0.8 | loss of water |
| C=C[C@](C)(CF)[C@H](N)O.C=N | 72.6 ± 0.8 | 24.2 ± 0.8 |  |
| C=NCCC(C)CF.N=CO | 103.4 ± 0.8 | 14.1 ± 0.8 |  |

* * *

Reactions of CCOC1=CCC1(C)Cl

| product | barrier (kcal/mol) | reaction energy (kcal/mol) | kind |
|---|---|---|---|
| C=C/C(OCC)=C(\C)Cl | 37.8 ± 0.6 | -1.7 ± 0.6 | ring opening |
| C=C.CC1(Cl)CCC1=O | 46.7 ± 0.6 | 7.4 ± 0.6 | loss of ethylene |
| C=C1CC=C1OCC.Cl | 50.4 ± 0.6 | 21.1 ± 0.6 | loss of hydrogen chloride |
| C=C.CC1(Cl)CC=C1O | 70.3 ± 0.6 | 20.2 ± 0.6 | loss of ethylene |
| CCO[C@]12CC[C@@]1(Cl)C2 | 85.3 ± 0.6 | 15.1 ± 0.6 |  |
| CCOC1(Cl)CC=C1C | 89.2 ± 2.1 | 1.1 ± 0.6 |  |